Retro-[2+2] cycloaddition, calculated (gas phase, no zero-point energy; products apart; closed-shell steps only; machine-learned potential, ±0.03 eV)

barrier, reaction energy in eV
O=C1N[C@@H](C(F)(F)F)[C@H]1CCl | FC(F)(F)/C=C\CCl.N=C=O | 2.58 | +0.50
O=C1N[C@@H](c2ccc(Cl)cc2)[C@@H]1Cl | N=Cc1ccc(Cl)cc1.O=C=CCl | 2.31 | +1.72
CN(C)C1CNC1=O | C=CN(C)C.N=C=O | 2.34 | +0.20
CC[C@@H]1C(=O)N[C@@H]1SC | CCC=C=O.CSC=N | 2.43 | +1.36
Cc1ccc(C2CC(=O)N2)cc1 | C=Cc1ccc(C)cc1.N=C=O | 1.94 | +0.41
N[C@@H]1NC(=O)[C@H]1C(F)(F)F | N/C=C/C(F)(F)F.N=C=O | 1.47 | +0.30